Easiest reactions found, calculated (gas phase, no zero-point energy; reactants and products apart; from a machine-learned potential, ±3 kJ/mol)

reactant: CNSC(=O)C(=O)Cl
product: CN1SC(=O)C1(O)Cl
barrier: 182 kJ/mol
reaction energy: 53 kJ/mol

reactant: CNSC(=O)C(=O)Cl
product: C=N.O=C(Cl)C(O)=S
barrier: 215 kJ/mol
reaction energy: 74 kJ/mol


reactant: CC1OC(=O)P1.[SiH3][C@@H]1C[C@H]1S
product: C[C@H](O)PC(=O)S[C@@H]1C[C@H]1[SiH3]
barrier: 165 kJ/mol
reaction energy: -62 kJ/mol

reactant: CC1OC(=O)P1.[SiH3][C@@H]1C[C@H]1S
product: C[C@@H]1O[C@@H](O[SiH2][C@@H]2C[C@H]2S)P1
barrier: 166 kJ/mol
reaction energy: -108 kJ/mol

reactant: CC1OC(=O)P1.[SiH3][C@@H]1C[C@H]1S
product: C[C@H](O[SiH2][C@@H]1C[C@H]1S)PC=O
barrier: 195 kJ/mol
reaction energy: -130 kJ/mol

reactant: CC1OC(=O)P1.[SiH3][C@@H]1C[C@H]1S
product: C[C@@H](P)OC(=O)S[C@@H]1C[C@H]1[SiH3]
barrier: 231 kJ/mol
reaction energy: -84 kJ/mol


reactant: C#CC(F)(CCO)SC
product: C#C[C-](CCO)[S+](C)F
barrier: 168 kJ/mol
reaction energy: 118 kJ/mol

reactant: C#CC(F)(CCO)SC
product: C=C=C(F)CCO.C=S
barrier: 192 kJ/mol
reaction energy: 112 kJ/mol

reactant: C#CC(F)(CCO)SC
product: CSC1(CCO)C=C1F
barrier: 209 kJ/mol
reaction energy: 92 kJ/mol

reactant: C#CC(F)(CCO)SC
product: C=C1OCCC1(F)SC
barrier: 250 kJ/mol
reaction energy: -123 kJ/mol

reactant: C#CC(F)(CCO)SC
product: C[S+]1[C-]2COCCC21F
barrier: 317 kJ/mol
reaction energy: 100 kJ/mol

reactant: C#CC(F)(CCO)SC
product: CSC1(F)C=COCC1
barrier: 330 kJ/mol
reaction energy: -138 kJ/mol

reactant: C#CC(F)(CCO)SC
product: C#CC(C)(F)SC.C=O
barrier: 407 kJ/mol
reaction energy: 77 kJ/mol